Easiest reactions found, calculated (gas phase, electronic energies; relative to the pair in contact; products in contact; closed-shell steps only; machine-learned potential)

Reactant: C=[N+]([O-])[O-].FC(F)c1ccc[nH]1
Product: F/C=C1\C=CC=N1.[O-]N(O)CF
Barrier: 2.50 ± 0.04 eV
Reaction energy: 2.30 ± 0.04 eV

Reactant: C=[N+]([O-])[O-].FC(F)c1ccc[nH]1
Product: C=N[O-].FC(F)C1=[N+]=CC=C1.[OH-]
Barrier: 2.79 ± 0.09 eV
Reaction energy: 2.56 ± 0.09 eV